[R]C=N with methanol (addition): computed barriers against R (gas phase, electronic energies; relative to separate molecules; lowest routes found; from a machine-learned potential)

R = dimethylphosphino: CO.CP(C)C=N → COC(N)P(C)C

R,barrier / kJ/mol,reaction energy / kJ/mol
methylsulfonyl,167 ± 2,-92 ± 2
methoxy,174 ± 2,-47 ± 2
isopropyl,166 ± 2,-71 ± 2
dimethylphosphino,169 ± 2,-64 ± 2
trifluoromethyl,167 ± 2,-84 ± 2
H,167 ± 1,-82 ± 1
dimethylamino,139 ± 2,-37 ± 2
mercapto,177 ± 1,-56 ± 2
2-hydroxyethyl,161 ± 2,-69 ± 2
fluoro,170 ± 2,-86 ± 1
fluoromethyl,178 ± 2,-75 ± 2